Computed activation energies (gas phase, no zero-point energy; relative to separate molecules; closed-shell steps only)

product, barrier (kcal/mol)

CC1(Cl)CC(Cl)=C(N=O)N1
Cc1cc(Cl)c(N=O)[nH]1.Cl	24.0 ± 0.7
CC1=NC(N=O)=C(Cl)C1.Cl	27.6 ± 0.7
C[C@]1(Cl)C[C@]1(Cl)C(=N)N=O	70.5 ± 2.1
CC1(Cl)C=C(Cl)/C(=N/O)N1	79.6 ± 0.7
C=CC#CPN1OS1.CN1N=C1CO
CN1[N-]C1(CO)CC=C=C=[PH]=[N+]1OS1	28.1 ± 1.0
C=C[C-]=C=[PH](OCC1=N[NH+]1C)N1OS1	51.7 ± 1.0
CN1N=C1COCC=C=CPN1OS1	52.9 ± 1.0
C=CC(=O)CCCNS
C=CC1(O)CCCN1S	38.6 ± 0.6
O=C1CCCN(S)CC1	47.1 ± 0.6
OC1=CCN(S)CCC1	68.6 ± 0.6
C=CCNS.CC=C=O	70.1 ± 0.6
C=C=C(O)CCCNS	74.6 ± 0.6
C=CC=O.C=CCNS	85.9 ± 0.7
C=C.O=C1CCCN1S	88.4 ± 0.6
C#CC1(C(C)O)CC1
C=C=C1CC1.CC=O	54.4 ± 0.3
C=C1OC(C)C12CC2	81.3 ± 0.4
C#CC1CC1.CC=O	85.8 ± 0.3
C.C#CC1(C=O)CC1	87.1 ± 0.3
C=C1[C@H]2C[C@@]12[C@H](C)O	93.0 ± 2.0
C=C/C(O)=C(/C)C(C)O
C/C=C(O)\C(C)=C(\C)O	40.0 ± 0.4
CC1=C(O)CCOC1C	63.7 ± 0.5
C/C=C(C)\C(O)=C/CO	70.6 ± 0.4
C=C/C(O)=C/C.CC=O	73.6 ± 0.4
C=C(/C(O)=C\C)C(C)O	73.7 ± 0.4
CC/C=C(O)\C(C)=C/O	74.7 ± 0.4
C[C@H]1CCC[C@H]1CCl
C=C1CCCC1C.Cl	57.8 ± 0.6
C[C@H]1CCCC[C@H]1Cl	65.6 ± 0.6
C[C@H]1C[C@@H]2C[C@H]1C2.Cl	82.3 ± 0.6
C=CCCCCCCl	88.2 ± 2.1
C/C(=N\N(C)C)C(C)F
C/C(F)=C(/C)NN(C)C	64.5 ± 0.6
C=NC.CC(=N)C(C)F	68.0 ± 0.7
CN(C)N[C@]1(C)C[C@H]1F	70.0 ± 0.6
C.C=C(/N=N/C)C(C)F	73.0 ± 0.6
CC(C)C1=NOCO1
CC(C)/C=N/OC=O	71.5 ± 0.6
CC(C)C1(N=O)CO1	77.5 ± 2.1